Lowest calculated barriers found (gas phase, electronic energies; products apart; ±3 kJ/mol)

C[C@@](CF)([SiH2]S)[C@H](N)S

| product | reaction energy (kJ/mol) | barrier (kJ/mol) |
|---|---|---|
| C[C@@](CF)([SiH2]S)[C@H]([NH3+])[S-] | 52 | 117 |
| C=C(C)C(N)S.F[SiH2]S | -102 | 127 |
| CC(C=N)(CF)[SiH2]S.S | 58 | 162 |
| C[C@H](CF)[C@@H](S)[NH2+][SiH2][S-] | -36 | 239 |
| C[C@H](CF)[C@H](N)S.[SiH2]=S | 102 | 244 |
| C[C@H](C[F+][SiH2][S-])[C@H](N)S | 61 | 256 |
| C[C@@](F)(C[SiH2]S)[C@H](N)S | -37 | 294 |
| CC(CF)[SiH2]S.NC=S | 22 | 307 |